Computed reactions, easiest found (gas phase, no zero-point energy; relative to the pair in contact; products in contact; ±0.4 kcal/mol)

reaction, barrier, reaction energy (kcal/mol)
NC(=O)C=O.[Cl-]>>O=C1NC1O.[Cl-]  42.3  38.8